Calculated reaction path (gas phase, no zero-point energy; ±0.5 kcal/mol)

C=C(C)C1NS1 → C=C(C)/C=[NH+]/[S-] (ring opening)

Reactant (Å):
C -0.96 0.18 -1.12
C -0.30 -0.17 -0.01
C -0.68 -1.36 0.82
C 0.88 0.58 0.49
N 1.81 1.22 -0.41
S 0.87 2.38 0.58
H -0.69 1.08 -1.67
H -1.80 -0.39 -1.48
H -0.97 -1.05 1.82
H -1.52 -1.90 0.37
H 0.16 -2.05 0.92
H 1.38 0.14 1.34
H 1.38 1.23 -1.33

Transition state (Å), 21 kcal/mol above it:
C -0.91 0.08 -1.15
C -0.26 -0.30 -0.04
C -0.63 -1.51 0.77
C 0.83 0.52 0.46
N 1.53 1.38 -0.28
S 1.10 2.85 0.62
H -0.69 1.01 -1.65
H -1.72 -0.51 -1.55
H -0.91 -1.21 1.78
H -1.47 -2.04 0.32
H 0.21 -2.19 0.85
H 1.16 0.41 1.48
H 1.33 1.38 -1.28

Product (Å), at -5 kcal/mol:
C -0.93 -0.07 -1.24
C -0.32 -0.31 -0.06
C -0.45 -1.62 0.66
C 0.48 0.70 0.61
N 1.06 1.69 -0.01
S 1.96 2.96 0.60
H -0.90 0.89 -1.72
H -1.50 -0.85 -1.73
H -0.87 -1.46 1.65
H -1.09 -2.30 0.12
H 0.53 -2.09 0.79
H 0.65 0.65 1.68
H 0.95 1.68 -1.02

Bond lengths, start to saddle to product (Å; atoms in order): C4-S6 1.80, 2.35, 2.70


C=C(PO)B(C)NO → CB(NO)/C(C)=[PH+]/[O-] ([1,4] hydrogen shift)

Reactant (Å):
C -1.73 -0.50 -0.91
C -0.64 -0.60 -0.13
P -0.42 -2.02 0.99
O -1.96 -2.54 1.23
B 0.57 0.40 -0.23
C 2.07 -0.06 -0.23
N 0.20 1.75 -0.28
O 1.11 2.80 -0.50
H -2.54 -1.22 -0.87
H -1.83 0.29 -1.64
H -0.22 -1.21 2.14
H -2.58 -1.83 1.38
H 2.77 0.76 -0.28
H 2.25 -0.73 -1.08
H 2.28 -0.65 0.66
H -0.74 2.09 -0.31
H 1.36 3.10 0.38

Transition state (Å), 45 kcal/mol above it:
C -1.85 -0.68 -0.62
C -0.55 -0.70 -0.05
P -0.50 -2.02 1.13
O -2.02 -2.29 1.25
B 0.58 0.37 -0.21
C 2.08 -0.04 -0.35
N 0.15 1.70 -0.16
O 1.02 2.79 -0.35
H -2.20 -1.61 -1.08
H -2.15 0.19 -1.19
H -0.02 -1.21 2.20
H -2.42 -1.21 0.46
H 2.75 0.81 -0.42
H 2.22 -0.67 -1.23
H 2.38 -0.65 0.51
H -0.80 2.01 -0.11
H 1.29 3.04 0.54

Product (Å), at -2 kcal/mol:
C -2.13 -0.29 -0.25
C -0.73 -0.63 0.21
P -0.48 -1.99 1.08
O -1.40 -3.04 1.55
B 0.50 0.28 -0.11
C 2.00 0.00 0.30
N 0.17 1.44 -0.82
O 1.12 2.34 -1.32
H -2.17 -0.20 -1.34
H -2.46 0.66 0.18
H 0.86 -2.16 1.43
H -2.85 -1.05 0.04
H 2.66 0.78 -0.08
H 2.35 -0.95 -0.10
H 2.12 -0.05 1.39
H -0.74 1.65 -1.20
H 1.17 3.04 -0.66

Changing bonds at start, saddle and product (Å; atoms numbered as listed): O4-H12 0.96, 1.41, 2.88; C1-H12 2.78, 1.33, 1.09